Calculated start, saddle point and product (electronic energies, gas phase; from a machine-learned potential, ±0.7 kcal/mol)

COC1=C(O)OCB(C)C1 → COC1=C[BH-](C)C[O+]=C1O ([1,2] hydrogen shift)

Start (Å)
C 2.364 0.627 1.927
O 1.086 1.222 1.771
C 0.409 0.756 0.658
C 0.710 1.260 -0.545
O 1.667 2.202 -0.707
O 0.136 0.954 -1.736
C -0.687 -0.219 -1.797
B -1.293 -0.756 -0.456
C -2.443 -1.812 -0.516
C -0.678 -0.237 0.882
H 2.776 1.001 2.861
H 3.023 0.903 1.101
H 2.284 -0.461 1.977
H 1.740 2.356 -1.653
H -1.445 -0.016 -2.553
H -0.077 -1.044 -2.197
H -2.474 -2.384 -1.443
H -2.450 -2.495 0.332
H -3.384 -1.251 -0.469
H -1.466 0.183 1.521
H -0.305 -1.101 1.449

Saddle point (Å), 25.3 kcal/mol above the start
C 2.318 0.684 2.037
O 1.042 1.268 1.814
C 0.403 0.740 0.713
C 0.657 1.297 -0.528
O 1.441 2.363 -0.626
O 0.158 0.913 -1.671
C -0.437 -0.447 -1.773
B -1.154 -0.946 -0.408
C -2.629 -1.552 -0.484
C -0.635 -0.184 0.802
H 2.721 1.144 2.934
H 2.987 0.881 1.197
H 2.232 -0.394 2.185
H 1.501 2.588 -1.562
H -1.134 -0.336 -2.599
H 0.385 -1.078 -2.112
H -2.695 -2.396 -1.174
H -2.990 -1.898 0.486
H -3.335 -0.797 -0.841
H -0.987 -0.410 1.805
H -0.358 -1.753 0.217

Product (Å), 18.2 kcal/mol from the start
C 2.278 1.041 1.989
O 0.870 1.162 1.823
C 0.389 0.430 0.763
C 0.495 1.049 -0.527
O 0.915 2.292 -0.574
O 0.188 0.534 -1.646
C -0.159 -0.951 -1.682
B -1.040 -1.390 -0.402
C -2.600 -0.926 -0.487
C -0.368 -0.685 0.864
H 2.544 1.666 2.835
H 2.810 1.390 1.102
H 2.550 0.005 2.193
H 0.913 2.573 -1.500
H -0.638 -1.030 -2.653
H 0.826 -1.419 -1.731
H -3.108 -1.429 -1.314
H -3.156 -1.168 0.421
H -2.712 0.152 -0.646
H -0.572 -1.007 1.883
H -0.933 -2.599 -0.301

Changing bonds at start, saddle and product (Å; atoms numbered as listed): C10–H21 1.10, 1.70, 2.31; B8–H21 2.17, 1.29, 1.22


C[C@@H]1SNC[C@@]1(C)C#N → C=CC(C)(C#N)CNS

Start (Å)
C 1.920 0.561 -0.487
C 0.566 0.077 -0.975
S -0.344 1.484 -1.747
N -1.761 1.351 -0.787
C -1.326 0.764 0.466
C -0.394 -0.429 0.141
C 0.304 -0.966 1.389
C -1.239 -1.487 -0.433
N -1.930 -2.295 -0.889
H 2.469 0.999 -1.319
H 2.515 -0.263 -0.090
H 1.814 1.329 0.277
H 0.699 -0.708 -1.717
H -2.411 0.721 -1.246
H -2.184 0.451 1.060
H -0.752 1.509 1.022
H 0.899 -0.182 1.851
H -0.439 -1.307 2.108
H 0.955 -1.804 1.149

Saddle point (Å), 68.8 kcal/mol above the start
C 1.769 0.853 -0.365
C 0.974 -0.223 -0.778
S -0.629 1.837 -1.782
N -1.548 1.462 -0.430
C -1.014 0.586 0.558
C -0.212 -0.662 0.016
C 0.212 -1.474 1.254
C -1.112 -1.472 -0.814
N -1.849 -2.105 -1.442
H 2.688 1.031 -0.910
H 1.805 1.121 0.683
H 0.866 1.739 -0.905
H 1.117 -0.662 -1.756
H -2.537 1.414 -0.605
H -1.822 0.233 1.196
H -0.299 1.126 1.182
H 0.857 -0.860 1.881
H -0.663 -1.774 1.829
H 0.759 -2.366 0.961

Product (Å), 22.6 kcal/mol from the start
C 2.300 -0.570 -0.260
C 1.046 -0.367 -0.660
S -0.487 2.315 -1.857
N -1.493 1.375 -0.869
C -0.953 0.807 0.346
C -0.180 -0.535 0.207
C 0.133 -1.059 1.608
C -1.090 -1.476 -0.469
N -1.841 -2.169 -1.013
H 3.122 -0.404 -0.940
H 2.544 -0.900 0.738
H -1.104 3.494 -1.682
H 0.858 -0.052 -1.678
H -2.052 0.726 -1.403
H -1.782 0.632 1.035
H -0.281 1.537 0.797
H 0.754 -0.338 2.139
H -0.790 -1.201 2.167
H 0.658 -2.010 1.565

Bond lengths, start to saddle to product (Å; atoms in order): C1–H12 1.09, 1.37, 5.49; C2–S3 1.85, 2.80, 3.31; S3–H12 2.96, 1.74, 1.34